Isomers by computed energy, kJ/mol (gas phase, electronic energies; best shapes found)

| isomer | energy |
|---|---|
| CC1=NCOC(C)(F)O1 | 0 |
| CC(=O)O/C(C)=N/CF | 37 ± 3 |
| C[C@@]12O[C@@H](F)N[C@]1(C)O2 | 83 ± 3 |
| C[C@]1(F)OCN2O[C@@]21C | 209 ± 3 |
| C=C1N(F)COC1(C)O | 283 ± 3 |
| C=C1OCN(F)C1(C)O | 287 ± 3 |
| C[C@@]12OCN(F)[C@]1(C)O2 | 303 ± 3 |

| isomer | energy |
|---|---|
| CNOC(P)(C=O)NCF | 0 |
| CNO/C(=N\CF)C(O)P | 14 ± 3 |
| CNO[C@@]1(NCF)P[C@@H]1O | 40 ± 3 |

| isomer | energy |
|---|---|
| C/C=C/C(=O)/C(C=O)=C/[SiH2]F | 0 |
| C/C=C/C(=O)/C(C=O)=C\[SiH2]F | 5 ± 3 |
| O=C[C@@]12C[Si@H](F)CC[C@@H]1C2=O | 12 ± 3 |
| C=CC(C=O)C(=C=O)C[SiH2]F | 77 ± 3 |
| C=C[C@@H]1C(=O)[C@]1(C=O)C[SiH2]F | 121 ± 3 |

| isomer | energy |
|---|---|
| CCC(=O)OC(C)CC | 0 |
| CC[C@@]1(O)CC[C@H](C)O1 | 28 ± 2 |
| C/C=C(\O)OC(C)CC | 112 ± 2 |

| isomer | energy |
|---|---|
| CC(N)(C#N)NN | 0 |
| CC1(N)NNC1=N | 49 ± 2 |
| CC([NH3+])(C#N)[N-]N | 235 ± 2 |

| isomer | energy |
|---|---|
| C/C(F)=C1\CC(C)(C)OC1C | 0 |
| C=C(C)C/C(=C(\C)F)C(C)O | 66 ± 3 |
| C=C(F)[C@@]1([C@H](C)O)CC1(C)C | 98 ± 3 |
| C=C(C)C[C@@]1([C@H](C)F)O[C@@H]1C | 104 ± 3 |